COC(=O)/C=C/O with 12 partners: lowest calculated barriers found (electronic energies, gas phase; reactants and products apart; closed-shell steps only; from a machine-learned potential)

| partner | products | barrier (kJ/mol) | reaction energy (kJ/mol) |
|---|---|---|---|
| ozone | COC(=O)[C@@H]1OOO[C@H]1O | 21 ± 2 | -214 ± 2 |
| formonitrile oxide | COC(=O)[C@@H]1C=NO[C@H]1O | 53 ± 3 | -186 ± 3 |
| diazomethane | COC(=O)[C@@H]1N=NC[C@H]1O | 56 ± 3 | -119 ± 3 |
| nitrone | COC(=O)[C@@H]1ON(C)C[C@H]1O | 67 ± 3 | -98 ± 3 |
| hydrogen chloride | COC(O)(Cl)/C=C/O | 93 ± 2 | 48 ± 2 |
| methyl vinyl ether | COC(=O)[C@@H](C=O)[C@@H](C)OC | 94 ± 2 | -105 ± 2 |
| hydrogen cyanide | COC(=O)C(C=N)C=O | 102 ± 3 | -39 ± 3 |
| nitric acid | COC(=O)[C@@H]1ON(O)O[C@H]1O | 138 ± 3 | -25 ± 3 |
| pyrrole | COC(=O)/C=C/OC1CC=CN1 | 161 ± 4 | 15 ± 4 |
| hydroxylamine | CO.O=C(/C=C/O)NO | 170 ± 3 | 14 ± 3 |
| ethanol | CCOC(O)CC(=O)OC | 192 ± 2 | -87 ± 2 |
| dimethylamine | CNCC(O)/C=C(\O)OC | 258 ± 3 | 1 ± 3 |